Calculated reaction energies (electronic energies, gas phase; products apart; ±0.8 kcal/mol)

CCCSC(=C=C=O)C(=S)Br
  O=C1SC(Br)=C2SCCCC12   energy change -54.8 kcal/mol
  C=CC.O=C=CC(=S)C(=S)Br   energy change 8.8 kcal/mol  (loss of propene)
  CCC=S.O=CC#CC(=S)Br   energy change 34.6 kcal/mol